Lowest calculated barriers found (gas phase, electronic energies; products apart; closed-shell steps only; machine-learned potential, ±0.5 kcal/mol)

Reactions of CSC(C)(F)SN
* C=C(F)SN.CS, barrier 66 kcal/mol   ΔE = 28 kcal/mol
* CNSC(C)(F)S, barrier 74 kcal/mol   ΔE = 7 kcal/mol
* CC(C)(F)SSN, barrier 82 kcal/mol   ΔE = -10 kcal/mol


Reactions of Cl[C@@H]1CC[C@@H]2N[C@@H]12
* ClC1[CH-][NH+]=CCC1, barrier 5 kcal/mol   ΔE = -50 kcal/mol


Reactions of CC1ON(C)CC1(C)C
* C=NCC(C)(C)C(C)O, barrier 56 kcal/mol   ΔE = -23 kcal/mol
* C=CC(C)(C)CN(C)O, barrier 68 kcal/mol   ΔE = 14 kcal/mol